Calculated reaction path (electronic energies, gas phase; ±0.03 eV)

COC(CCF)N[SiH](C)C → CO.C[SiH](C)/N=C/CCF (loss of methanol)

Reactant (Å):
C -0.836 1.827 -1.549
O 0.351 1.070 -1.673
C 0.943 0.659 -0.438
C 1.449 1.855 0.353
C 2.179 1.485 1.623
F 1.264 1.201 2.638
N 0.096 -0.182 0.350
Si -0.464 -1.728 -0.170
C -0.956 -2.685 1.349
C -1.901 -1.645 -1.355
H -1.268 1.886 -2.544
H -0.639 2.841 -1.194
H -1.549 1.345 -0.879
H 1.800 0.078 -0.788
H 2.123 2.421 -0.292
H 0.623 2.517 0.622
H 2.801 0.599 1.492
H 2.794 2.309 1.980
H -0.251 0.232 1.199
H 0.679 -2.361 -0.868
H -0.118 -2.798 2.036
H -1.321 -3.677 1.086
H -1.760 -2.171 1.879
H -2.775 -1.201 -0.872
H -2.181 -2.638 -1.706
H -1.646 -1.035 -2.222

Transition state (Å), 2.44 eV above it:
C -1.045 2.529 -1.702
O -0.659 1.329 -1.130
C 1.064 0.244 0.061
C 1.460 1.602 0.517
C 2.551 1.506 1.568
F 2.073 0.830 2.682
N -0.049 -0.334 0.384
Si -0.524 -1.957 -0.172
C -0.774 -3.019 1.326
C -2.042 -1.756 -1.201
H -0.795 2.583 -2.773
H -0.568 3.404 -1.222
H -2.130 2.696 -1.628
H 1.835 -0.371 -0.402
H 1.851 2.161 -0.334
H 0.593 2.133 0.901
H 3.420 0.958 1.203
H 2.860 2.499 1.888
H -0.780 0.426 0.346
H 0.649 -2.417 -0.946
H 0.133 -3.071 1.929
H -1.046 -4.034 1.035
H -1.575 -2.624 1.951
H -2.881 -1.434 -0.583
H -2.318 -2.693 -1.687
H -1.863 -0.985 -1.949

Product (Å), at 0.45 eV:
C -2.268 2.343 -0.049
O -2.290 0.994 0.362
C 1.461 0.127 -0.128
C 1.872 1.517 0.260
C 3.078 1.514 1.170
F 2.764 0.865 2.355
N 0.263 -0.280 -0.083
Si -0.211 -1.907 -0.549
C -0.954 -2.710 0.948
C -1.431 -1.743 -1.936
H -1.806 2.464 -1.033
H -1.738 2.980 0.665
H -3.297 2.688 -0.111
H 2.283 -0.525 -0.464
H 2.144 2.064 -0.649
H 1.034 2.029 0.728
H 3.916 0.981 0.719
H 3.388 2.527 1.418
H -1.382 0.657 0.316
H 1.005 -2.638 -0.994
H -0.240 -2.737 1.770
H -1.260 -3.733 0.730
H -1.831 -2.151 1.275
H -2.246 -1.087 -1.627
H -1.850 -2.713 -2.205
H -0.966 -1.318 -2.825

Changing bonds at start, saddle and product (Å; atoms numbered as listed): O2–C3 1.43, 2.36, 3.88; N7–H19 1.01, 1.05, 1.93; O2–H19 3.05, 1.74, 0.97


CCC12CCC1=CN2 → CCC1=C(C=N)CC1 (ring opening)

Reactant (Å):
C 2.263 0.686 0.264
C 1.224 -0.374 0.613
C -0.054 -0.176 -0.150
C -1.035 0.961 0.328
C -2.115 -0.090 0.749
C -1.289 -1.047 -0.097
C -1.200 -1.201 -1.454
N -0.014 -0.426 -1.612
H 2.491 0.675 -0.803
H 1.899 1.683 0.511
H 3.192 0.522 0.807
H 1.001 -0.341 1.682
H 1.610 -1.375 0.402
H -0.639 1.586 1.127
H -1.365 1.571 -0.508
H -3.136 0.105 0.437
H -2.087 -0.315 1.813
H -1.860 -1.509 -2.253
H 0.822 -0.843 -2.005

Transition state (Å), 0.92 eV above it:
C 2.281 0.700 0.174
C 1.311 -0.385 0.620
C -0.078 -0.141 0.139
C -0.998 0.975 0.611
C -2.168 -0.086 0.662
C -1.205 -1.009 -0.079
C -0.997 -1.320 -1.410
N 0.029 -0.509 -1.791
H 2.358 0.716 -0.912
H 1.943 1.684 0.499
H 3.272 0.531 0.592
H 1.267 -0.407 1.714
H 1.639 -1.369 0.287
H -0.723 1.492 1.533
H -1.175 1.703 -0.178
H -3.083 0.196 0.145
H -2.402 -0.388 1.680
H -1.489 -2.015 -2.083
H 0.695 -0.923 -2.457

Product (Å), at -1.58 eV:
C 2.087 1.270 -0.063
C 1.492 0.013 0.576
C 0.011 0.006 0.475
C -1.050 0.786 1.222
C -2.090 0.028 0.338
C -0.888 -0.640 -0.299
C -0.772 -1.632 -1.358
N 0.364 -1.966 -1.845
H 1.843 1.303 -1.124
H 1.694 2.172 0.405
H 3.171 1.280 0.039
H 1.777 -0.027 1.630
H 1.885 -0.873 0.080
H -1.115 0.577 2.289
H -1.028 1.865 1.072
H -2.683 0.666 -0.317
H -2.755 -0.633 0.893
H -1.711 -2.071 -1.706
H 0.240 -2.680 -2.560

Bond lengths, start to saddle to product (Å; atoms in order): C3–N8 1.48, 1.97, 3.07


CC(=C=O)C/C=C/[C@H]1C[C@@H]1F → CC(=C=O)C/C=C/C/C=C/F

Reactant (Å):
C 1.534 -1.105 2.610
C 2.114 -0.743 1.269
C 3.058 -1.477 0.727
O 3.905 -2.116 0.243
C 1.586 0.459 0.515
C 0.187 0.250 0.013
C -0.169 0.380 -1.265
C -1.539 0.206 -1.798
C -2.751 0.074 -0.897
C -2.534 1.315 -1.683
F -3.362 1.539 -2.746
H 2.029 -1.974 3.041
H 1.645 -0.272 3.307
H 0.472 -1.336 2.528
H 1.610 1.316 1.196
H 2.239 0.702 -0.323
H -0.556 -0.039 0.750
H 0.587 0.654 -1.994
H -1.615 -0.338 -2.730
H -3.532 -0.582 -1.248
H -2.628 0.120 0.174
H -2.251 2.232 -1.188

Transition state (Å), 2.73 eV above it:
C 0.995 -1.527 2.495
C 1.929 -1.055 1.417
C 2.885 -1.830 0.963
O 3.744 -2.507 0.550
C 1.784 0.337 0.831
C 0.463 0.572 0.157
C 0.289 0.418 -1.180
C -0.922 0.610 -1.894
C -2.235 0.781 -1.247
C -3.287 1.542 -1.775
F -4.514 1.376 -1.237
H 1.252 -2.527 2.838
H 1.035 -0.855 3.354
H -0.034 -1.550 2.133
H 1.913 1.064 1.638
H 2.588 0.513 0.115
H -0.368 0.881 0.779
H 1.151 0.132 -1.773
H -0.907 0.661 -2.974
H -2.139 -0.307 -1.743
H -2.288 0.559 -0.185
H -3.306 1.979 -2.762

Product (Å), at -0.31 eV:
C 0.907 -0.660 2.802
C 1.795 -0.766 1.593
C 2.620 -1.777 1.451
O 3.365 -2.666 1.315
C 1.735 0.291 0.509
C 0.409 0.323 -0.191
C 0.259 0.126 -1.500
C -1.050 0.154 -2.242
C -2.257 0.172 -1.358
C -3.099 1.191 -1.330
F -4.182 1.191 -0.533
H 1.096 -1.462 3.512
H 1.075 0.289 3.313
H -0.145 -0.706 2.521
H 1.923 1.263 0.978
H 2.529 0.131 -0.221
H -0.466 0.523 0.421
H 1.139 -0.066 -2.106
H -1.067 1.019 -2.909
H -1.095 -0.724 -2.892
H -2.445 -0.679 -0.715
H -3.018 2.095 -1.915

Bond lengths, start to saddle to product (Å; atoms in order): C8–C10 1.49, 2.54, 2.47; C9–H20 1.08, 1.20, 2.12; C8–H20 2.21, 1.53, 1.09